Easiest reactions found, calculated (gas phase, electronic energies; relative to separate molecules; products apart, ions in contact)

C=C(C)[C@@]1(C)O[C@@H](O)N[C@@H]1F
* C=C(C)[C@@](C)(O)[C@@H](F)NC=O, ΔE -29 ± 3 kJ/mol, barrier 182 ± 3 kJ/mol
* C=C(C)[C@@](C)(OC=O)[C@H](N)F, ΔE 0 ± 3 kJ/mol, barrier 186 ± 3 kJ/mol
* C=C(C)[C@]1(C)C=N[C@H](O)O1.F, ΔE 52 ± 3 kJ/mol, barrier 191 ± 3 kJ/mol  (loss of hydrogen fluoride)
* C=C(C)[C@@]1(C)OC=N[C@@H]1F.O, ΔE 43 ± 3 kJ/mol, barrier 210 ± 3 kJ/mol  (loss of water)
* CC1(C)O[C@H]2N[C@H](F)[C@]1(C)O2, ΔE -23 ± 3 kJ/mol, barrier 251 ± 3 kJ/mol
* C=C(C)[C@@](C)(O)[C@@H](F)/N=C/O, ΔE 28 ± 3 kJ/mol, barrier 268 ± 3 kJ/mol
* C=C(C)[C@@](C)(O)[C@@H](F)/N=C\O, ΔE 30 ± 3 kJ/mol, barrier 272 ± 3 kJ/mol
* C[C@@H]1CO[C@H]2N[C@H](F)[C@]1(C)O2, ΔE -28 ± 3 kJ/mol, barrier 326 ± 3 kJ/mol
* C=C(C)/C(C)=C(\F)NC(O)O, ΔE 55 ± 3 kJ/mol, barrier 375 ± 9 kJ/mol

C=C1C(=O)C1=O.SCOC1=CC1
* O=C1C(=O)C12C[C@@H]1C[C@@]12OCS, ΔE -215 ± 4 kJ/mol, barrier 15 ± 4 kJ/mol  ([2+2] cycloaddition)
* C=C1C(=O)C1=[OH+].[S-]COC1=CC1, ΔE 62 ± 9 kJ/mol, barrier 118 ± 9 kJ/mol  (hydrogen transfer between molecules)